[3,3] sigmatropic shift: 12 computed examples (gas phase, no zero-point energy; closed-shell steps only; ±0.6 kcal/mol)

(reaction energy; kcal/mol)
- C=C(C)c1c(C)[nH][nH]c1=S → C=C(C)C1(C(C)=N)SC1=N: 14.4
- CC(=C=CC(Br)C=O)C#N → C#CC(C)(C#N)O/C=C/Br: 28.6
- N#C[C@@H]1OC(=O)CC[C@@H]1O → O=C1CCC(O)C=C=NO1: 66.2
- S=C=NOC1C=C1 → O=NC(=S)C1C=C1: 9.9
- C=CN(C)C(C)C(=C)O → C/C=C(/O)CC/C=N\C: -1.8
- C#CCN=C=C=O → C=C=CC(=O)C#N: -52.6
- O=C1CCC=C[SiH2]1 → C=CC1OC(=C)[SiH2]1: 36.8
- C=C1P/C(=C/[SiH3])CP1C[SiH3] → C=C1P/C(=P/C[SiH3])CC1[SiH3]: 6.2
- C=CN(C)C(C)C(=C)O → C/C=C(\O)CC/C=N\C: -2.0
- C=C(Br)ON(C)C=O → C/N=C\OCC(=O)Br: -30.9
- C=C(C)CC(CO)C(=C)C → C=C(C)CC/C(C)=C/CO: 2.2
- C=C(C)[C@@]1(S)C[C@@H](N(C)O)O1 → CC1=C(S)CC([O-])[N+](C)(O)C1: -11.2